[1,3] hydrogen shift: 15 computed examples (gas phase, no zero-point energy; closed-shell steps only; machine-learned potential)

reaction energy, barrier in kcal/mol
NC(=O)S | NC(O)=S | 0.9 ± 0.3 | 29.4 ± 0.3
CS(=O)CC(=O)OO | C[S+](O)/C=C(\[O-])OO | 15.7 ± 0.6 | 42.0 ± 0.6
C=CCC(C=O)CC(N)=O | C=CCC(C=O)CC(=N)O | 13.4 ± 0.7 | 47.4 ± 0.7
CC(C=O)N(C)C | CC([C-]=O)[NH+](C)C | 54.6 ± 0.6 | 55.7 ± 0.5
CNC1=CC(C)(N)OP(C)C1 | C/N=C1\CP(C)OC(C)(N)C1 | -3.0 ± 0.8 | 61.5 ± 0.8
CCS/C=C(/C)PC | CCSC/C(C)=P/C | -0.4 ± 0.6 | 61.6 ± 0.6
CC(C=O)[Si](C)(C)C | C/C(=C/O)[Si](C)(C)C | 8.4 ± 0.6 | 63.2 ± 0.6
CC#CCC(C=O)C(C)=O | CC#CC/C(=C/O)C(C)=O | -3.9 ± 0.4 | 63.3 ± 0.4
O=CC(CF)C(=O)O | O=CC(CF)=C(O)O | 2.2 ± 0.6 | 64.6 ± 0.6
C=C(C)CC(C=O)C(=O)OC | C=C(C)C/C(=C\O)C(=O)OC | 1.0 ± 0.4 | 66.0 ± 0.5
O=CC(S)CC1CC1 | O/C=C(/S)CC1CC1 | 7.9 ± 0.6 | 71.2 ± 0.6
CC(=O)C(C=O)CC(F)F | C=C(O)C(C=O)CC(F)F | 11.5 ± 0.7 | 71.8 ± 0.7
NC(C=O)CC(F)F | N/C(=C/O)CC(F)F | 7.6 ± 0.6 | 74.9 ± 0.6
CC(=O)CC(F)C=O | CC(=O)C/C(F)=C\O | 7.1 ± 0.6 | 77.4 ± 0.6
C=C(OC)C(Br)CCC=O | C=C(OC)C(Br)C/C=C\O | 7.9 ± 0.7 | 78.3 ± 0.7